Computed activation energies (gas phase, electronic energies)

Reactions of C=C=C(OC)C(C)(N)N
→ CC#COC.CC(=N)N: activation energy 53.1 ± 0.6 kcal/mol
→ C=CC1(OC)CC1(N)N: activation energy 58.7 ± 2.1 kcal/mol
→ C=C[C@]1(OC)N[C@]1(C)N: activation energy 63.3 ± 0.6 kcal/mol
→ C=C(C)C(=O)C(C)(N)N: activation energy 69.0 ± 0.6 kcal/mol  ([1,3] shift of a group)
→ C=C[C@]1(OC)N[C@@]1(C)N: activation energy 69.3 ± 0.7 kcal/mol
→ C=C=C(OC)C(=C)N.N: activation energy 79.5 ± 0.7 kcal/mol  (loss of ammonia)